Computed reactions, easiest found (gas phase, electronic energies; reactants and products apart; closed-shell steps only)

reaction, barrier, reaction energy (kcal/mol)
SC1COCN1 -> [S-]C1COC[NH2+]1 | 30.1 ± 0.4 | 20.1 ± 0.4
SC1COCN1 -> C1=NCOC1.S | 40.8 ± 0.4 | 12.1 ± 0.4
SC1COCN1 -> C1=COCN1.S | 53.1 ± 0.4 | 20.1 ± 0.4
SC1COCN1 -> C=NC(S)CO | 65.5 ± 0.4 | 6.3 ± 0.4
C#COC1NOBC(O)=C1Cl -> C=C=O.OC1=C(Cl)C=NOB1 | 9.9 ± 0.8 | -35.4 ± 0.8
C=C(C)C1=C(N(N)CC)C1 -> C=C(C)C1C/C1=[N+](/[NH-])CC | 53.6 ± 0.7 | 5.7 ± 0.8
C=C(C)C1=C(N(N)CC)C1 -> C=C.C=C(C)C1C/C1=N\N | 56.0 ± 0.7 | 9.2 ± 0.7
C=C(C)C1=C(N(N)CC)C1 -> C=C(C)C1=C(/N=C\C)C1.N | 80.5 ± 0.7 | -7.7 ± 0.7
B1CC2=NNC=C12 -> C1=C2[BH-]3CC32[NH+]=N1 | 51.6 ± 0.5 | -2.3 ± 0.5
B1CC2=NNC=C12 -> B1CC2=N[NH2+][C-]=C12 | 88.6 ± 0.5 | 67.9 ± 0.5
C=NC(C)CCON -> CC1CCONCN1 | 50.6 ± 0.6 | -12.2 ± 0.6
C=NC(C)CCON -> C/C=N/C.C=CON | 54.0 ± 0.6 | 20.2 ± 0.6
C=NC(C)CCON -> C=NC(C)CC=O.N | 79.5 ± 0.6 | -32.9 ± 0.6
C=N[C@@H]1[C@H](F)CO[C@@]1(N)Br -> Br.C=N[C@H]1C(=N)OC[C@H]1F | 12.3 ± 0.7 | 13.3 ± 0.7
C=N[C@@H]1[C@H](F)CO[C@@]1(N)Br -> C/N=C/C(F)COC(=N)Br | 55.0 ± 0.7 | 6.8 ± 0.7
C=N[C@@H]1[C@H](F)CO[C@@]1(N)Br -> F[C@@H]1CO[C@]2(Br)NCN[C@H]12 | 59.3 ± 0.7 | -9.9 ± 0.7
C=N[C@@H]1[C@H](F)CO[C@@]1(N)Br -> C=N[C@@H]1C=CO[C@@]1(N)Br.F | 69.8 ± 0.7 | 10.4 ± 0.7
CC1=CC1CN.ON1CCC1S -> C[C@@]1(S[C@H]2CCN2O)C[C@H]1CN | 38.7 ± 0.9 | -46.3 ± 0.8
NCN1NC1N -> NC[N-]NC=[NH2+] | 35.2 ± 0.5 | 3.5 ± 0.4
NCN1NC1N -> N=CNNCN | 54.6 ± 0.4 | -13.6 ± 0.4
NCN1NC1N -> N=CN(N)CN | 64.6 ± 0.4 | -16.4 ± 0.4